Calculated start, saddle point and product (electronic energies, gas phase; from a machine-learned potential, ±0.6 kcal/mol)

C[C@@H](F)S[C@H](C)F → C=CSC(C)F.F (loss of hydrogen fluoride)

Reactant (Å):
C 0.0 -0.1 2.5
C 0.2 -0.2 1.0
F 1.5 0.2 0.8
S -0.9 0.9 0.2
C -0.9 0.2 -1.5
C 0.4 0.1 -2.1
F -1.5 -1.0 -1.5
H 0.0 0.9 2.9
H 0.8 -0.7 3.0
H -1.0 -0.5 2.8
H 0.1 -1.2 0.6
H -1.6 0.9 -2.0
H 1.1 -0.6 -1.5
H 0.3 -0.3 -3.1
H 0.9 1.1 -2.1

Transition state (Å), 56 kcal/mol above it:
C -0.2 -0.2 2.5
C -0.5 -0.3 1.1
F 1.6 -0.5 0.9
S -1.0 1.1 0.2
C -0.8 0.4 -1.5
C 0.7 0.3 -1.9
F -1.4 -0.8 -1.6
H -0.4 0.7 3.0
H 0.9 -0.3 2.1
H -0.4 -1.1 3.1
H -0.5 -1.2 0.6
H -1.3 1.1 -2.1
H 1.2 -0.3 -1.2
H 0.7 -0.2 -2.9
H 1.1 1.3 -1.9

Product (Å), at 11 kcal/mol:
C -0.3 -0.1 2.4
C -0.7 -0.3 1.1
F 2.5 -0.1 1.1
S -1.3 1.0 0.2
C -1.0 0.4 -1.5
C 0.5 0.1 -1.8
F -1.7 -0.7 -1.7
H -0.3 0.8 2.9
H 1.6 -0.1 1.4
H -0.1 -1.0 3.0
H -0.7 -1.3 0.7
H -1.3 1.2 -2.1
H 0.9 -0.7 -1.1
H 0.6 -0.3 -2.8
H 1.1 1.0 -1.6

Changing bonds at start, saddle and product (Å; atoms numbered as listed): C1–H9 1.09, 1.23, 2.19; C2–F3 1.39, 2.15, 3.18; F3–H9 2.54, 1.41, 0.93


CC1(N)OC[SiH2]C1=O → CC(=O)C(=O)[SiH2]CN

Reactant (Å):
C 1.3 -0.7 1.4
C 0.3 -0.1 0.6
N -0.6 0.8 1.4
O 0.9 0.7 -0.4
C -0.0 1.2 -1.4
Si -1.0 -0.4 -1.9
C -0.7 -1.1 -0.1
O -1.1 -2.0 0.5
H 2.0 0.0 1.9
H 2.0 -1.3 0.8
H 0.9 -1.4 2.2
H -1.2 0.3 2.0
H -0.1 1.5 1.9
H -0.7 1.9 -1.0
H 0.6 1.6 -2.2
H -0.3 -1.2 -2.9
H -2.4 -0.3 -2.2

Transition state (Å), 61 kcal/mol above it:
C 1.3 -1.0 1.5
C 0.5 -0.3 0.5
N -0.3 0.9 1.0
O 1.2 0.2 -0.6
C -0.6 1.4 -1.2
Si -0.9 -0.3 -1.8
C -0.6 -1.2 -0.1
O -1.0 -2.3 0.3
H 2.1 -0.3 1.9
H 1.8 -1.8 1.1
H 0.7 -1.3 2.3
H -0.9 0.8 1.8
H 0.4 1.7 1.1
H -1.4 2.0 -0.7
H 0.2 2.0 -1.6
H -0.1 -0.7 -2.9
H -2.4 -0.4 -2.2

Product (Å), at -1 kcal/mol:
C 1.8 -1.5 1.4
C 1.2 -0.9 0.2
N -1.0 1.6 0.7
O 1.8 -0.2 -0.6
C -0.8 1.7 -0.7
Si -1.1 -0.1 -1.4
C -0.2 -1.3 -0.2
O -0.7 -2.3 0.3
H 2.8 -1.2 1.5
H 1.7 -2.6 1.3
H 1.2 -1.2 2.3
H -2.0 1.4 0.9
H -0.8 2.4 1.2
H -1.4 2.4 -1.2
H 0.3 1.9 -0.9
H -0.6 -0.2 -2.8
H -2.5 -0.4 -1.4

Changing bonds at start, saddle and product (Å; atoms numbered as listed): C2–N3 1.45, 1.46, 3.39; O4–C5 1.45, 2.28, 3.19; N3–C5 2.86, 2.27, 1.47


C/N=C(/CC(C)O)C(=O)Br → C=C(NC)C(=O)Br.CC=O (loss of acetaldehyde)

Reactant (Å):
C 2.8 -0.0 -0.4
N 1.5 0.0 0.1
C 0.5 -0.2 -0.7
C -0.9 -0.2 -0.3
C -1.2 0.4 1.1
C -2.6 0.4 1.4
O -0.5 -0.4 2.1
C 0.7 -0.6 -2.2
O 0.9 -1.7 -2.6
Br 0.7 1.0 -3.3
H 3.3 1.0 -0.3
H 3.4 -0.7 0.3
H 3.0 -0.4 -1.4
H -1.3 -1.2 -0.3
H -1.5 0.4 -1.0
H -0.8 1.4 1.1
H -3.0 -0.6 1.5
H -2.8 0.8 2.4
H -3.2 1.0 0.7
H 0.4 -0.3 1.9

Transition state (Å), 35 kcal/mol above it:
C 2.6 -0.8 0.1
N 1.2 -0.9 0.3
C 0.3 -0.7 -0.7
C -1.1 -0.5 -0.4
C -1.0 1.0 0.8
C -2.4 1.0 1.3
O -0.0 0.8 1.6
C 0.8 -0.5 -2.1
O 1.7 -1.1 -2.6
Br -0.2 0.9 -3.1
H 3.1 -1.0 1.1
H 3.0 -1.6 -0.6
H 2.9 0.2 -0.3
H -1.4 -1.2 0.4
H -1.8 -0.3 -1.2
H -0.8 1.8 0.0
H -2.6 0.2 1.9
H -2.5 1.9 1.9
H -3.1 1.1 0.4
H 0.8 -0.5 1.1

Product (Å), at 15 kcal/mol:
C 2.3 -0.6 -0.1
N 1.1 -1.4 -0.1
C 0.0 -1.1 -1.0
C -1.3 -1.1 -0.6
C -0.4 1.4 1.6
C -1.9 1.8 1.5
O -0.1 0.4 2.2
C 0.4 -1.0 -2.4
O 1.5 -1.5 -2.8
Br -0.8 -0.2 -3.6
H 2.9 -0.9 0.7
H 2.8 -0.7 -1.0
H 2.1 0.5 0.0
H -1.6 -1.2 0.4
H -2.0 -1.0 -1.4
H 0.3 2.1 1.2
H -2.5 1.1 2.0
H -2.0 2.8 1.9
H -2.1 1.9 0.4
H 0.7 -1.4 0.9

Bond lengths, start to saddle to product (Å; atoms in order): C4–C5 1.52, 1.88, 3.42; O7–H20 0.96, 1.55, 2.32; N2–H20 2.10, 1.07, 1.01